Calculated reaction path (gas phase, no zero-point energy; from a machine-learned potential, ±2 kJ/mol)

CC(=S)C1=CC=CC1 → CC(=S)C1=CCC=C1 ([1,5] hydrogen shift)

Start (Å)
C 0.499 -2.303 -0.887
C 0.191 -0.882 -1.273
S 0.039 -0.444 -2.844
C 0.028 0.074 -0.201
C 0.160 -0.176 1.133
C -0.081 1.044 1.886
C -0.362 2.042 1.021
C -0.321 1.522 -0.381
H 0.642 -2.911 -1.774
H 1.399 -2.346 -0.272
H -0.321 -2.715 -0.298
H 0.404 -1.130 1.574
H -0.038 1.121 2.961
H -0.588 3.064 1.279
H 0.416 2.041 -0.998
H -1.279 1.639 -0.894

Saddle point (Å), 122 kJ/mol above the start
C 0.708 -2.249 -0.921
C 0.379 -0.840 -1.331
S 0.347 -0.406 -2.910
C 0.105 0.091 -0.254
C 0.020 -0.206 1.126
C -0.296 0.938 1.843
C -0.411 2.012 0.929
C -0.145 1.471 -0.408
H 0.927 -2.854 -1.795
H 1.568 -2.255 -0.249
H -0.132 -2.688 -0.380
H 0.123 -1.192 1.553
H -0.467 1.006 2.904
H -0.525 3.062 1.147
H -0.067 2.047 -1.315
H -1.346 1.701 0.093

Product (Å), 18 kJ/mol from the start
C 0.929 -2.204 -0.910
C 0.540 -0.830 -1.372
S 0.642 -0.405 -2.944
C 0.065 0.087 -0.331
C -0.079 -0.249 1.098
C -0.536 0.824 1.764
C -0.728 1.961 0.808
C -0.314 1.378 -0.503
H 1.265 -2.807 -1.747
H 1.725 -2.136 -0.166
H 0.079 -2.691 -0.428
H 0.143 -1.213 1.528
H -0.746 0.880 2.821
H -0.119 2.831 1.070
H -0.314 1.905 -1.444
H -1.765 2.308 0.785

Changing bonds at start, saddle and product (Å; atoms numbered as listed): C8–H16 1.09, 1.32, 2.15; C7–H16 2.16, 1.29, 1.09